Loss of ethane, calculated reaction energy and barrier (gas phase, electronic energies; products apart; closed-shell steps only; ±2 kJ/mol)

(reaction energy, barrier; kJ/mol)
CCC/C=C(\S)Cl → C=CC(=S)Cl.CC: 65, 261
CCC(=N)CCO[SiH3] → CC.N#CCCO[SiH3]: 25, 423
CCC(O)(OC)C(C)C → CC.COC(=O)C(C)C: -17, 329
CCC1(N)CCCSC1 → CC.NC1=CSCCC1: 82, 458
CCC/C=C(/C=N)NO → C=C/C(C=N)=N/O.CC: 55, 296
CCC(C)(C)C(O)(O)CC → CC.CCC(C)(C)C(=O)O: -18, 330